Computed reactant, transition state and product (gas phase, no zero-point energy; ±0.7 kcal/mol)

C[C@H](F)O[C@@H]1CC[C@H]1F → C[C@H](F)O[C@H]1C=CC1.F (loss of hydrogen fluoride)

19
reactant, positions in Å
C -0.370 2.816 -1.191
C 0.377 1.568 -0.828
F 0.666 0.859 -1.993
O -0.404 0.791 -0.004
C 0.240 -0.371 0.462
C 0.166 -1.671 -0.362
C 0.022 -2.429 0.980
C -0.480 -1.111 1.574
F -0.121 -0.811 2.868
H -0.567 3.401 -0.296
H 0.219 3.408 -1.886
H -1.314 2.544 -1.658
H 1.349 1.767 -0.366
H 1.270 -0.152 0.760
H 1.008 -1.905 -1.005
H -0.755 -1.692 -0.939
H -0.641 -3.288 1.025
H 0.992 -2.684 1.400
H -1.559 -0.994 1.480

19
transition state, 69.8 kcal/mol above the reactant
C -0.689 2.704 -1.299
C 0.206 1.561 -0.929
F 0.568 0.874 -2.081
O -0.478 0.706 -0.085
C 0.322 -0.328 0.440
C 0.380 -1.653 -0.382
C -0.249 -2.324 0.844
C -0.442 -1.094 1.500
F 0.966 -1.449 2.785
H -0.945 3.274 -0.409
H -0.181 3.352 -2.008
H -1.598 2.316 -1.751
H 1.147 1.875 -0.469
H 1.284 0.049 0.787
H 1.362 -1.995 -0.697
H -0.284 -1.586 -1.240
H -0.812 -3.240 0.942
H 0.638 -2.263 1.796
H -1.099 -0.730 2.274

19
product, +16.4 kcal/mol relative to the reactant
C -0.724 2.743 -1.416
C 0.120 1.584 -0.979
F 0.518 0.865 -2.106
O -0.620 0.765 -0.155
C 0.128 -0.275 0.439
C 0.272 -1.606 -0.370
C -0.475 -2.236 0.788
C -0.657 -1.079 1.445
F 1.956 -2.153 2.756
H -1.001 3.342 -0.552
H -0.168 3.358 -2.118
H -1.624 2.369 -1.896
H 1.052 1.884 -0.490
H 1.082 0.116 0.806
H 1.289 -1.951 -0.551
H -0.281 -1.571 -1.305
H -0.743 -3.260 1.010
H 1.130 -2.047 2.351
H -1.156 -0.800 2.362

Changing bonds at start, saddle and product (Å; atoms numbered as listed): C7-H18 1.09, 1.30, 2.25; C8-F9 1.38, 1.94, 3.11; F9-H18 2.63, 1.32, 0.93


CCC[C@](S)(Cl)[C@@H](C)NC → CC/C=C(\S)C(C)NC.Cl (loss of hydrogen chloride)

26
reactant, positions in Å
C 0.838 -2.552 -2.211
C -0.472 -2.289 -1.478
C -0.390 -1.376 -0.258
C 0.106 0.066 -0.414
S -0.594 0.957 -1.825
Cl 1.930 0.051 -0.541
C -0.264 0.904 0.828
C 0.260 0.316 2.135
N 0.119 2.283 0.590
C -0.482 3.246 1.495
H 0.693 -3.316 -2.973
H 1.222 -1.658 -2.696
H 1.608 -2.901 -1.522
H -1.222 -1.909 -2.173
H -0.868 -3.241 -1.116
H 0.247 -1.849 0.491
H -1.391 -1.301 0.174
H -0.537 -0.073 -2.675
H -1.358 0.890 0.852
H 1.346 0.226 2.111
H -0.166 -0.664 2.342
H -0.014 0.971 2.961
H 1.128 2.363 0.594
H -0.239 3.094 2.553
H -0.155 4.245 1.215
H -1.565 3.207 1.388

26
transition state, 34.1 kcal/mol above the reactant
C 0.961 -2.417 -2.260
C -0.331 -2.335 -1.449
C -0.244 -1.388 -0.259
C -0.519 0.017 -0.381
S -0.526 0.872 -1.820
Cl 2.506 0.021 0.094
C -0.667 0.903 0.832
C -0.239 0.266 2.151
N -0.031 2.162 0.493
C -0.367 3.270 1.372
H 0.835 -3.083 -3.112
H 1.287 -1.443 -2.622
H 1.771 -2.793 -1.639
H -1.177 -2.065 -2.088
H -0.566 -3.326 -1.063
H 0.876 -1.165 -0.002
H -0.662 -1.783 0.663
H -0.556 -0.214 -2.612
H -1.751 1.094 0.874
H 0.810 -0.024 2.099
H -0.853 -0.596 2.406
H -0.368 0.999 2.944
H 0.975 1.988 0.463
H -0.085 3.114 2.418
H 0.140 4.162 1.015
H -1.441 3.453 1.329

26
product, +9.5 kcal/mol relative to the reactant
C 0.968 -2.398 -2.152
C -0.404 -2.337 -1.480
C -0.455 -1.371 -0.331
C -0.620 -0.039 -0.404
S -0.783 0.884 -1.902
Cl 2.927 -0.076 0.103
C -0.737 0.874 0.803
C -0.416 0.198 2.132
N 0.033 2.082 0.534
C -0.277 3.203 1.405
H 0.963 -3.101 -2.985
H 1.260 -1.420 -2.533
H 1.731 -2.722 -1.444
H -1.164 -2.080 -2.222
H -0.669 -3.328 -1.112
H 1.730 -0.442 -0.203
H -0.370 -1.797 0.662
H -1.058 -0.165 -2.687
H -1.785 1.197 0.828
H 0.608 -0.176 2.146
H -1.094 -0.630 2.335
H -0.527 0.918 2.941
H 1.024 1.874 0.562
H -0.061 3.032 2.465
H 0.290 4.073 1.079
H -1.336 3.440 1.309

Bond lengths, start to saddle to product (Å; atoms in order): C3-H16 1.09, 1.17, 2.38; C4-Cl6 1.83, 3.06, 3.58; Cl6-H16 2.74, 2.02, 1.29